Loss of hydrogen fluoride: 20 computed examples (electronic energies, gas phase; products apart, ions in contact; closed-shell steps only)

barrier, reaction energy in kJ/mol
[O-]/C(F)=C\C(F)(F)F → F.[O-]C#CC(F)(F)F: 128 ± 2, +51 ± 2
OC1=C[SiH2]C2=C(F)NCNC12 → F.OC1=C[SiH2]C2=C=NCNC21: 303 ± 3, +195 ± 3
[BH3-]O/C(OCC(F)F)=[O+]\C → F.[BH3-]O/C(O/C=C/F)=[O+]\C: 312 ± 3, +103 ± 3
C=C/C=C(/C)N(F)CCl → C=C/C=C(C)\N=C\Cl.F: 159 ± 3, -161 ± 3
C=C(CC)C(O)CF → C=C(O)C(=C)CC.F: 271 ± 2, +22 ± 2
CC1=N[C@](C)(N)C[C@@H](F)N1 → CC1=NC(C)(N)CC=N1.F: 196 ± 3, +79 ± 3
C=C1[C@H](F)CCO[C@]1(C)O → C=C1C=CCOC1(C)O.F: 267 ± 3, +46 ± 3
C=C(CC)OCF → C=C1CCCO1.F: 343 ± 2, -10 ± 2
COF → C=O.F: 176 ± 1, -282 ± 1
C#CCC(F)(PC)SC → C#CC/C(=P\C)SC.F: 246 ± 3, +43 ± 3
NC1(F)C=CCC1 → F.N=C1C=CCC1: 149 ± 2, +44 ± 2
CS[C@](N)(F)[C@H](C)CF → CSC(=N)C(C)CF.F: 139 ± 3, +31 ± 3
CC1=NC(F)N(N)CO1 → C=C1N=CN(N)CO1.F: 182 ± 3, +91 ± 3
C=C(F)C#CCCN → C#CC#CCCN.F: 318 ± 2, +95 ± 2
O=C1OCCCC1(F)CCl → F.O=C1OCCC=C1CCl: 245 ± 3, +29 ± 3
CNC(F)(Br)CB(C)S → CN/C(Br)=C\B(C)S.F: 188 ± 3, +54 ± 3
C=C(F)NCC → C=C=NCC.F: 233 ± 2, +85 ± 2
COC([O-])(F)/C=C/C(F)(F)F → COC([O-])=C=CC(F)(F)F.F: 38 ± 3, +18 ± 3
O=C(S)/C=C(\O)F → F.O=C=CC(=O)S: 255 ± 2, +70 ± 2
N/C=C1/[C@H](O)[C@H]1CF → C=C/C(C=N)=C\O.F: 155 ± 9, -55 ± 2